Calculated reaction energies (gas phase, electronic energies; reactants and products apart; closed-shell steps only)

From C=C(C)N=C=C(N)C1=CN1
- C=C(C)[N+]#CC(N)=C=C[NH-]: reaction energy -14.1 ± 0.7 kcal/mol
- C=C=C.N#CC(N)C1=CN1: reaction energy +16.9 ± 0.7 kcal/mol
- C=C(C)N=C=C=N.[C-]1=C[NH2+]1: reaction energy +52.4 ± 0.7 kcal/mol

* * *

From C[C@H]1CCC[C@@H]1Br
- Br.CC1=CCCC1: reaction energy +17.7 ± 0.6 kcal/mol
- Br.CC1C=CCC1: reaction energy +20.0 ± 0.6 kcal/mol

* * *

From CC1=NOOCC(F)S1
- C[C@H](N=O)S[C@H](F)C=O: reaction energy -36.8 ± 0.6 kcal/mol
- C[C@H](N=O)S[C@@H](F)C=O: reaction energy -37.4 ± 0.6 kcal/mol

* * *

From CB(C)CN(C)CO
- C=O.CNCB(C)C: reaction energy +19.6 ± 0.6 kcal/mol
- C=[N+]([CH2-])CB(C)C.O: reaction energy +38.9 ± 0.6 kcal/mol
- CB(C)CN(C)C=O.[H][H]: reaction energy +6.3 ± 0.6 kcal/mol
- C=NCB(C)C.CO: reaction energy +20.1 ± 0.6 kcal/mol
- C=NC.CB(C)CO: reaction energy +20.2 ± 0.6 kcal/mol

* * *

From CO[C-]1[S+]2OC12N.SC1=CC=CC1
- N[C@]12O[S+]1[C-]2OC[C@@H]1C=C[C@@H](S)C1: reaction energy -17.4 ± 0.9 kcal/mol

* * *

From CS[C@H](CCO)[C@H](C)CN
- C=O.CS[C@H](C)[C@H](C)CN: reaction energy +17.6 ± 0.7 kcal/mol
- C=N.CCC(CCO)SC: reaction energy +21.1 ± 0.7 kcal/mol

* * *

From C=CC(Cl)=C=O
- O=C1CC=C1Cl: reaction energy -4.4 ± 0.4 kcal/mol
- C=C=C(Cl)C=O: reaction energy +8.2 ± 0.4 kcal/mol
- O=C=C=CCCl: reaction energy +10.2 ± 0.4 kcal/mol
- O=CC1(Cl)C=C1: reaction energy +23.9 ± 0.4 kcal/mol
- Clc1[c-][oH+]cc1: reaction energy +65.3 ± 0.4 kcal/mol
- C#C.OC#CCl: reaction energy +75.3 ± 0.4 kcal/mol

* * *

From S=C1C=C(Cl)CCC1
- SC1=CCCC(Cl)=C1: reaction energy +7.2 ± 0.6 kcal/mol
- SC1=CC(Cl)=CCC1: reaction energy +6.7 ± 0.6 kcal/mol
- SC1=C=C(Cl)CCC1: reaction energy +45.5 ± 0.6 kcal/mol
- S=C1CC[C@H]2[C@@H](Cl)[C@@H]12: reaction energy +17.2 ± 0.6 kcal/mol
- C=C/C(Cl)=C\C(=C)S: reaction energy +28.2 ± 0.6 kcal/mol
- Cl.S=C1C=C=CCC1: reaction energy +61.9 ± 0.6 kcal/mol
- S=C1CCC/C1=C\Cl: reaction energy +6.5 ± 0.6 kcal/mol

* * *

From C[C@]1(O)N[C@@H]2CC[C@@H]21
- CC(=O)[C@H]1CC[C@H]1N: reaction energy -18.6 ± 0.6 kcal/mol
- CC1=N[C@@H]2CC[C@H]12.O: reaction energy +12.5 ± 0.6 kcal/mol
- C1=CCC1.CC(=N)O: reaction energy +6.3 ± 0.6 kcal/mol

* * *

From C[BH-]1[S+]=C1/C(F)=C(/C)N
- CB/C(S)=C(\F)C(C)=N: reaction energy +9.0 ± 0.6 kcal/mol

* * *

From C/C(N=C=O)=N/CO
- C=N/C(C)=N\C(=O)O: reaction energy -1.2 ± 0.6 kcal/mol
- CC(=N/C=O)/N=C/O: reaction energy +3.3 ± 0.6 kcal/mol
- C=O.CC(=N)N=C=O: reaction energy +16.7 ± 0.6 kcal/mol
- CC1=NC(=O)OCN1: reaction energy -10.2 ± 0.6 kcal/mol
- C=C(N=C=O)NCO: reaction energy +7.3 ± 0.6 kcal/mol

* * *

From CC1(O)CC=N1.N/C(O)=C(/N)S
- C[C@]1(O)C[C@@H]([C@@](N)(S)C(N)=O)N1: reaction energy -44.1 ± 0.8 kcal/mol
- C[C@]1(O)C[C@H]([C@](N)(O)C(N)=S)N1: reaction energy -39.8 ± 0.8 kcal/mol
- C[C@]1(O)CCN1[C@](N)(O)C(N)=S: reaction energy -35.8 ± 0.8 kcal/mol